Calculated reaction path (gas phase, no zero-point energy; machine-learned potential, ±0.7 kcal/mol)

CC1(Cl)C(=O)CCON1S → C/C(Cl)=C(\O)CCON=S

Start (Å)
C -2.2 -0.5 -0.6
C -0.7 -0.7 -0.2
Cl -0.3 -2.4 -0.3
C 0.3 0.1 -1.1
O -0.1 0.7 -2.0
C 1.7 0.1 -0.6
C 1.7 0.4 0.9
O 0.8 -0.4 1.6
N -0.6 -0.3 1.2
S -1.2 1.2 1.7
H -2.8 -1.0 0.1
H -2.4 0.5 -0.7
H -2.3 -1.0 -1.6
H 2.3 0.8 -1.1
H 2.1 -0.9 -0.7
H 2.7 0.2 1.4
H 1.4 1.5 1.1
H -0.7 2.1 0.7

Saddle point (Å), 35.6 kcal/mol above the start
C -2.2 -0.7 -0.7
C -0.7 -0.8 -0.4
Cl -0.2 -2.5 -0.2
C 0.2 0.1 -0.9
O -0.3 1.3 -1.2
C 1.6 0.0 -0.5
C 1.7 0.5 1.0
O 0.8 -0.3 1.7
N -0.5 -0.1 1.4
S -1.0 1.5 1.5
H -2.7 -1.2 0.2
H -2.5 0.3 -0.7
H -2.5 -1.2 -1.6
H 2.2 0.7 -1.2
H 2.0 -1.0 -0.6
H 2.7 0.3 1.4
H 1.5 1.5 1.1
H -0.6 1.8 -0.3

Product (Å), +19.8 kcal/mol from the start
C -2.2 -0.8 -1.4
C -0.8 -0.9 -0.9
Cl -0.3 -2.6 -0.7
C 0.1 0.1 -0.7
O -0.4 1.4 -1.0
C 1.5 -0.0 -0.2
C 1.7 0.6 1.2
O 1.0 -0.2 2.2
N -0.1 0.2 2.7
S -0.9 1.5 2.2
H -2.9 -1.2 -0.7
H -2.4 0.3 -1.6
H -2.3 -1.3 -2.4
H 2.1 0.5 -0.9
H 1.8 -1.1 -0.2
H 2.7 0.5 1.4
H 1.4 1.6 1.2
H -0.4 1.9 -0.2

Bond lengths, start to saddle to product (Å; atoms in order): C2–N9 1.47, 2.01, 3.88; S10–H18 1.35, 1.89, 2.47; O5–H18 3.13, 1.04, 0.97


COC(C)(C#N)C#CCN → C=O.CC(=C=CCN)C#N (loss of formaldehyde)

Start (Å)
C -1.8 0.8 1.5
O -0.8 0.0 2.0
C -0.2 -0.9 1.1
C 0.9 -1.7 1.9
C -1.2 -1.8 0.6
N -2.1 -2.6 0.2
C 0.4 -0.2 -0.1
C 0.9 0.4 -1.0
C 1.5 1.1 -2.1
N 0.4 1.7 -2.9
H -1.4 1.4 0.7
H -2.1 1.5 2.3
H -2.6 0.2 1.1
H 0.4 -2.2 2.7
H 1.6 -1.0 2.2
H 1.3 -2.4 1.2
H 2.1 0.4 -2.7
H 2.2 1.9 -1.7
H -0.2 1.0 -3.3
H 0.8 2.2 -3.7

Saddle point (Å), 46.2 kcal/mol above the start
C -1.2 0.9 1.1
O -1.0 -0.2 1.7
C 0.1 -1.4 0.8
C 1.0 -1.8 1.9
C -0.9 -2.4 0.4
N -1.7 -3.2 0.1
C 0.6 -0.7 -0.3
C 0.5 0.5 -0.7
C 0.9 1.4 -1.8
N -0.4 1.9 -2.4
H -0.4 1.0 0.1
H -0.8 1.8 1.7
H -2.2 1.1 0.6
H 0.3 -2.1 2.8
H 1.7 -1.0 2.2
H 1.5 -2.7 1.7
H 1.5 0.9 -2.5
H 1.4 2.3 -1.4
H -0.8 1.2 -2.9
H -0.1 2.6 -3.1

Product (Å), +0.6 kcal/mol from the start
C -3.0 -0.8 2.6
O -1.9 -0.9 3.1
C 0.2 -0.9 0.4
C 1.0 -1.5 1.5
C -1.0 -1.6 0.0
N -1.9 -2.2 -0.3
C 0.4 0.3 -0.2
C 0.7 1.4 -0.7
C 1.6 1.5 -2.0
N 0.8 2.1 -3.0
H 0.3 2.3 -0.4
H -3.5 0.2 2.6
H -3.5 -1.6 2.1
H 0.5 -1.6 2.4
H 1.9 -0.8 1.7
H 1.4 -2.4 1.3
H 2.0 0.5 -2.2
H 2.4 2.2 -1.8
H 0.1 1.5 -3.3
H 1.4 2.3 -3.9

Changing bonds at start, saddle and product (Å; atoms numbered as listed): C1–H11 1.09, 1.32, 5.38; O2–C3 1.41, 1.86, 3.34; C8–H11 3.01, 1.34, 1.08


COCOCc1ccco1 → C=C1CC=CO1.COC=O

Start (Å)
C 1.6 0.1 -0.8
O 1.9 -0.0 0.5
C 0.9 -0.6 1.3
O 0.7 -1.9 0.8
C -0.4 -2.5 1.5
C 0.3 0.9 -1.0
C -0.9 0.6 -1.5
C -1.7 1.8 -1.4
C -0.8 2.8 -0.9
O 0.4 2.2 -0.7
H 2.4 0.6 -1.3
H 1.4 -0.9 -1.3
H -0.0 -0.1 1.3
H 1.3 -0.7 2.3
H -1.3 -1.9 1.4
H -0.2 -2.6 2.6
H -0.6 -3.5 1.1
H -1.2 -0.4 -1.8
H -2.7 2.0 -1.7
H -0.9 3.8 -0.7

Saddle point (Å), 51.9 kcal/mol above the start
C 1.9 0.3 -1.2
O 1.8 -0.3 0.8
C 0.7 -0.8 1.1
O 0.4 -2.1 0.7
C -0.9 -2.5 1.2
C 0.7 1.0 -1.2
C -0.6 0.5 -0.9
C -1.4 1.7 -0.6
C -0.5 2.7 -0.6
O 0.7 2.4 -0.9
H 2.8 0.8 -1.1
H 1.8 -0.7 -1.5
H -0.2 -0.1 0.4
H 0.3 -0.5 2.1
H -1.7 -1.9 0.7
H -1.0 -2.4 2.2
H -1.0 -3.5 0.8
H -0.9 -0.4 -1.3
H -2.4 1.7 -0.4
H -0.7 3.8 -0.5

Product (Å), +5.3 kcal/mol from the start
C 1.9 1.1 -0.7
O 2.6 -1.9 1.1
C 1.5 -2.2 1.5
O 0.4 -2.1 0.7
C -0.8 -2.5 1.3
C 0.6 1.5 -0.9
C -0.7 0.8 -0.7
C -1.7 1.9 -1.1
C -1.0 2.9 -1.5
O 0.4 2.8 -1.3
H 2.7 1.7 -0.9
H 2.0 0.1 -0.4
H -0.8 0.5 0.4
H 1.2 -2.5 2.5
H -1.6 -2.0 0.7
H -0.9 -2.3 2.3
H -1.0 -3.6 1.1
H -0.8 -0.1 -1.3
H -2.7 1.8 -1.2
H -1.3 3.9 -1.8

Bond lengths, start to saddle to product (Å; atoms in order): C1–O2 1.43, 2.06, 3.58; C3–H13 1.10, 1.31, 3.76; C7–H13 2.98, 1.44, 1.09